Computed reactions and their energies (gas phase, electronic energies; products apart, ions in contact; closed-shell steps only)

reaction, reaction energy (kcal/mol)
O=C=C=C=C1C=NC1>>C=NC=C=C=C=C=O,3.0 ± 0.6
O=C=C=C=C1C=NC1>>C#[N+]CC#CC#C[O-],51.0 ± 2.1
O=C=C=C=C1C=NC1>>O=C=C=CC1=CN=C1,23.2 ± 0.6
Cc1ccoc1C=O>>C/C(C=C=O)=C/C=O,14.2 ± 0.3
Cc1ccoc1C=O>>C=C1C=COC1C=O,20.7 ± 0.3
Cc1ccoc1C=O>>CC1C=COC1=C=O,35.1 ± 0.3
O=CCC(S)C#CO>>O=C=C=CCC=O.S,2.7 ± 0.6
O=CCC(S)C#CO>>O=C1CC2[SH+][C-]2C1O,17.5 ± 0.6
O=CCC(S)C#CO>>O=CCC1S/C1=C/O,-22.6 ± 0.6
O=CCC(S)C#CO>>OC1=C=C(S)CCO1,-5.1 ± 0.6
O=CCC(S)C#CO>>O=C=CC(S)CC=O,-31.4 ± 0.6
COC[S+]=C=NCc1ccccc1>>C=O.C[S+]=C=NCc1ccccc1,2.0 ± 0.9
COC[S+]=C=NCc1ccccc1>>C=O.CN(C#[S+])Cc1ccccc1,1.4 ± 0.9
COC[S+]=C=NCc1ccccc1>>COCS[C]/[NH+]=C\c1ccccc1,30.1 ± 0.9